Computed barriers for different R in [R]C(CC)=NO ([1,2] hydrogen shift) (gas phase, electronic energies; closed-shell steps only; lowest routes found)

R = phenyl: CC/C(=N/O)c1ccccc1 → CC/C(=[NH+]/[O-])c1ccccc1

| R | barrier (kcal/mol) | reaction energy (kcal/mol) |
|---|---|---|
| phenyl | 57.4 ± 0.8 | +8.0 ± 0.8 |
| H | 55.3 ± 0.3 | +9.5 ± 0.3 |
| propargyl | 56.6 ± 0.6 | +10.4 ± 0.6 |
| difluoromethyl | 56.6 ± 0.6 | +10.5 ± 0.6 |
| 2-thienyl | 53.7 ± 0.7 | +6.7 ± 0.7 |